Ring opening, calculated (electronic energies, gas phase; from a machine-learned potential)

(barrier, reaction energy; kJ/mol)
CC1(O)C=C1Cl>>C/C(O)=C/[C]Cl  114 ± 2  +10 ± 2
CC(=O)[C@@]12CN[C@@H]1S2>>C/C([O-])=C1/C[NH+]=CS1  124 ± 2  +9 ± 2
CC#CC1(C#CCl)CN1>>C=[NH+][C-](C#CC)C#CCl  159 ± 3  +25 ± 3
C=C[C@@H](C)[C@@]1(C)N=CN1>>C=CC(C)/C(C)=N/C=N  103 ± 3  -43 ± 3
CC1(O)C=CN=N1>>C/C(O)=C/C=[N+]=[N-]  163 ± 9  +28 ± 2
CC1C=C(F)C1(N)N>>C/C=C/C(F)=C(N)N  125 ± 2  -61 ± 2